Lowest calculated barriers found (electronic energies, gas phase; from a machine-learned potential)

CN(C)C1=CCC1

| product | reaction energy (eV) | barrier (eV) |
|---|---|---|
| C=CC(=C)N(C)C | -0.23 ± 0.02 | 1.58 ± 0.02 |
| CN(C)[C@H]1[C@@H]2C[C@@H]21 | 1.02 ± 0.02 | 3.67 ± 0.02 |
| C[N+]1(C)[C-]=CCC1 | 1.44 ± 0.02 | 3.77 ± 0.09 |